Partners for C#C/C=C/O: lowest computed barriers found (electronic energies, gas phase; reactants and products apart; machine-learned potential)

dimethylborane: C#CC(CO)B(C)C, barrier 4.5 ± 0.6 kcal/mol, ΔE -28.1 ± 0.6 kcal/mol
1-methoxybutadiene: CO/C=C/[C@H]1CC=C=C[C@H]1O, barrier 29.3 ± 0.5 kcal/mol, ΔE -7.9 ± 0.4 kcal/mol
boron trifluoride: C#C/C=C/OB(F)F.F, barrier 23.4 ± 0.6 kcal/mol, ΔE 5.1 ± 0.6 kcal/mol
formic acid: C#CCC=O.O=CO, barrier 12.6 ± 0.3 kcal/mol, ΔE -4.0 ± 0.3 kcal/mol
N,N-dimethylvinylamine: C#C[C@H](C=O)[C@@H](C)N(C)C, barrier 14.1 ± 0.7 kcal/mol, ΔE -22.8 ± 0.7 kcal/mol
hydroxylamine: O/C=C/[C-]=C\[NH2+]O, barrier 36.5 ± 0.5 kcal/mol, ΔE 35.1 ± 0.5 kcal/mol
nitrone: CN1CC(/C=C/O)=CO1, barrier 17.0 ± 0.7 kcal/mol, ΔE -46.3 ± 0.6 kcal/mol
formonitrile oxide: C#C[C@H]1C=NO[C@@H]1O, barrier 13.3 ± 0.6 kcal/mol, ΔE -45.0 ± 0.6 kcal/mol
hydrogen chloride: C=C=CC(O)Cl, barrier 22.4 ± 0.4 kcal/mol, ΔE -15.5 ± 0.4 kcal/mol
phosphaethene: OC1C=C=CCP1, barrier 15.7 ± 0.5 kcal/mol, ΔE -21.8 ± 0.5 kcal/mol